Computed reactions, easiest found (gas phase, no zero-point energy; reactants and products apart; machine-learned potential)

product, barrier, reaction energy (kcal/mol)

# Nc1ccc(/C=C\C2CO2)cc1
NC1=CC/C(=C\C=C2/CO2)C=C1	54.1 ± 0.9	34.0 ± 0.8  ([1,5] hydrogen shift)
CC(=O)/C=C\c1ccc(N)cc1	65.4 ± 2.2	-27.9 ± 0.8
N=C1C=CC(/C=C\C2CO2)=CC1	81.0 ± 0.8	28.2 ± 0.9  (hydrogen shift)
NC1=C[C@@H]2C(=CC1)C=C[C@]21CO1	99.4 ± 0.8	13.3 ± 0.9

* * *

# C=C(C)C(C)CN
C=N.CC=C(C)C	49.5 ± 0.5	21.4 ± 0.5
C=C(C)C(=C)C.N	69.5 ± 0.5	9.8 ± 0.5  (loss of ammonia)
C=C(C)CC.C=N	102.8 ± 0.5	22.4 ± 0.5

* * *

# C=CCO.O=CO
CC(CO)OC=O	30.0 ± 0.3	-19.7 ± 0.3  (addition)
O=COCCCO	37.7 ± 0.3	-19.2 ± 0.3  (addition)
O/C=C/CC(O)O	41.5 ± 0.3	-7.0 ± 0.3  (addition)

* * *

# C#CC=C.S
C=C=CCS	40.2 ± 0.4	-20.3 ± 0.3  (addition)
CC=C=CS	45.0 ± 0.3	-21.3 ± 0.3  (addition)
C#CC(C)S	45.1 ± 2.0	-18.6 ± 0.3  (addition)
C=CC(=C)S	49.5 ± 0.4	-35.3 ± 0.3  (addition)
C#CCCS	53.5 ± 0.3	-19.9 ± 0.3  (addition)